Computed barriers and reaction energies (gas phase, electronic energies; relative to separate molecules; products in contact; machine-learned potential, ±0.7 kcal/mol)

SC[CH:1]=[O:2].c1n[cH:3]c[nH:4]1 → SC[C@H:1]([OH:2])[C@H:3]1C=[N:4]C=N1 (addition): broken N4–H5; formed C1–C3, O2–H5; Ea = 38.7 kcal/mol   ΔE -2.2 kcal/mol

O=CC[SH:1].c1n[cH:3][cH:2][nH]1 → O=CC[S:1][CH:3]1N=CN[CH2:2]1 (addition): broken S1–H4; formed S1–C3, H4–C2; Ea = 39.2 kcal/mol   ΔE -3.0 kcal/mol

O=CC[SH:1].c1n[cH:3][nH][cH:2]1 → O=CC[S:1][CH:3]1N=C[CH2:2]N1 (addition): broken S1–H4; formed S1–C3, H4–C2; Ea = 39.8 kcal/mol   ΔE 4.9 kcal/mol

O=CC[SH:1].c1n[cH:3][nH][cH:2]1 → O=CC[S:1][CH:2]1C=N[CH2:3]N1 (addition): broken S1–H4; formed S1–C2, H4–C3; Ea = 40.9 kcal/mol   ΔE 6.8 kcal/mol

O=[CH:1]CS.c1n[cH:3][nH][cH:2]1 → O=[C:1](CS)[CH:2]1C=N[CH2:3]N1 (addition): broken C1–H4; formed C1–C2, H4–C3; Ea = 50.2 kcal/mol   ΔE 0.3 kcal/mol

* * *

CC([CH2:1]CS)=[O:2].CO[CH:4]=[CH2:3] → CO[CH:4]([O:2]/C(C)=[CH:1]/CS)[CH3:3] (addition): broken C1–H5; formed O2–C4, H5–C3; Ea = 38.1 kcal/mol   ΔE -7.3 kcal/mol

CC([CH2:1]CS)=[O:2].CO[CH:4]=[CH2:3] → CO[CH2:4][CH2:3][O:2]/C(C)=[CH:1]/CS (addition): broken C1–H5; formed O2–C3, H5–C4; Ea = 50.8 kcal/mol   ΔE 2.6 kcal/mol

CC([CH2:1]CS)=[O:2].CO[CH:4]=[CH2:3] → CO[CH2:4][CH2:3][O:2]/C(C)=[CH:1]\CS (addition): broken C1–H5; formed O2–C3, H5–C4; Ea = 52.9 kcal/mol   ΔE 3.3 kcal/mol

CO[CH:4]=[CH2:3].SCCC([CH3:1])=[O:2] → CO[CH2:4][CH2:3][O:2]C(CCS)=[CH2:1] (addition): broken C1–H5; formed O2–C3, H5–C4; Ea = 53.1 kcal/mol   ΔE 1.4 kcal/mol

CC(=O)CC[SH:1].CO[CH:3]=[CH2:2] → CO[CH2:3][CH2:2][S:1]CCC(C)=O (addition): broken S1–H4; formed S1–C2, H4–C3; Ea = 56.8 kcal/mol   ΔE -16.4 kcal/mol

COC=[CH2:3].C[C:1](CCS)=[O:2] → CO/C=[CH:3]/[C:1](C)(CCS)[OH:2] (addition): broken C3–H4; formed C1–C3, O2–H4; Ea = 67.1 kcal/mol   ΔE -8.8 kcal/mol

* * *

O[P:2](O)(O)=[O:3].SC[OH:1] → O[P:2](O)(O)([O:1]CS)[OH:3] (addition): broken O1–H4; formed O1–P2, H4–O3; Ea = 10.6 kcal/mol   ΔE 4.7 kcal/mol

O=P(O)(O)[OH:2].OC[SH:1] → OC[SH2+:1].[O-]P(O)(O)=[O:2] (hydrogen transfer between molecules): broken O2–H3; formed S1–H3; Ea = 34.3 kcal/mol   ΔE 31.0 kcal/mol